Computed reactions, easiest found (electronic energies, gas phase; relative to the pair in contact; products in contact; from a machine-learned potential)

reactant: CC(=O)OCC(F)(F)F.C[O-]
product: CC(=O)O[CH-]C(F)(F)F.CO
barrier: 5 ± 3 kJ/mol
reaction energy: -11 ± 3 kJ/mol

* * *

reactant: CC(=O)OCc1ccco1.C[O-]
product: CC(=O)OCc1cc[c-]o1.CO
barrier: 15 ± 2 kJ/mol
reaction energy: 6 ± 2 kJ/mol

reactant: CC(=O)OCc1ccco1.C[O-]
product: CC(=O)OCc1[c-]cco1.CO
barrier: 22 ± 2 kJ/mol
reaction energy: 15 ± 2 kJ/mol

reactant: CC(=O)OCc1ccco1.C[O-]
product: CC(=O)OCc1c[c-]co1.CO
barrier: 28 ± 2 kJ/mol
reaction energy: 22 ± 2 kJ/mol

reactant: CC(=O)OCc1ccco1.C[O-]
product: CC(=O)O[CH-]c1ccco1.CO
barrier: 28 ± 2 kJ/mol
reaction energy: 24 ± 2 kJ/mol

* * *

reactant: COC(=O)COc1ccccc1.C[O-]
product: CO.COC(=O)COc1[c-]cccc1
barrier: 45 ± 2 kJ/mol
reaction energy: 41 ± 2 kJ/mol

reactant: COC(=O)COc1ccccc1.C[O-]
product: COCOc1ccccc1.CO[C-]=O
barrier: 226 ± 2 kJ/mol
reaction energy: 67 ± 2 kJ/mol

* * *

reactant: CC(=O)OCc1ccc(F)cc1.C[O-]
product: C=C([O-])OCc1ccc(F)cc1.CO
barrier: 24 ± 4 kJ/mol
reaction energy: -33 ± 4 kJ/mol

reactant: CC(=O)OCc1ccc(F)cc1.C[O-]
product: CC(=O)OCc1[c-]cc(F)cc1.CO
barrier: 32 ± 4 kJ/mol
reaction energy: 30 ± 4 kJ/mol

* * *

reactant: C=[O+]C.COC(=O)COC(C)=O
product: C=O.COC(=O)C/[O+]=C(/C)OC
barrier: 45 ± 2 kJ/mol
reaction energy: -48 ± 2 kJ/mol

* * *

reactant: C=[O+]C.CC(=O)OCC=O
product: C=O.COC1C[O+]=C(C)O1
barrier: 61 ± 2 kJ/mol
reaction energy: -74 ± 2 kJ/mol

reactant: C=[O+]C.CC(=O)OCC=O
product: C=O.CO/C(C)=[O+]\CC=O
barrier: 204 ± 2 kJ/mol
reaction energy: -31 ± 2 kJ/mol